Computed activation energies (electronic energies, gas phase; relative to separate molecules; closed-shell steps only)

Reactant: CC[C@@]1(C)C[C@]1(Cl)CC
Product: C/C=C1\CC1(C)CC.Cl
Barrier: 256 ± 3 kJ/mol

Reactant: CC[C@@]1(C)C[C@]1(Cl)CC
Product: CCC1=CC1(C)CC.Cl
Barrier: 283 ± 3 kJ/mol

Reactant: CC[C@@]1(C)C[C@]1(Cl)CC
Product: C/C=C(/Cl)C(C)(C)CC
Barrier: 318 ± 9 kJ/mol

* * *

Reactant: CON(CO)OP(F)ONS
Product: CO/N=C\O.OP(F)ONS
Barrier: 165 ± 4 kJ/mol

Reactant: CON(CO)OP(F)ONS
Product: COP(F)ONS.O=NCO
Barrier: 186 ± 3 kJ/mol

Reactant: CON(CO)OP(F)ONS
Product: CON(CO)OP(O)F.N=S
Barrier: 192 ± 3 kJ/mol

Reactant: CON(CO)OP(F)ONS
Product: CONC(O)OP(F)ONS
Barrier: 227 ± 4 kJ/mol

* * *

Reactant: CC[C@@H](C)[C@H](Cl)[C@H](S)CC
Product: CC/C(C)=C\C(S)CC.Cl
Barrier: 208 ± 3 kJ/mol

* * *

Reactant: CN(O)C(O)(O)Br
Product: C[N+](O)=C(O)O.[Br-]
Barrier: 11 ± 2 kJ/mol

Reactant: CN(O)C(O)(O)Br
Product: Br.CN(O)C(=O)O
Barrier: 25 ± 2 kJ/mol

Reactant: CN(O)C(O)(O)Br
Product: CN(O)C(=O)Br.O
Barrier: 180 ± 2 kJ/mol

Reactant: CN(O)C(O)(O)Br
Product: C=NC(O)(O)Br.O
Barrier: 259 ± 2 kJ/mol

* * *

Reactant: C=C(F)C(=C)Br.C[Si](C)(S)CN
Product: C/C(F)=C(/Br)CC(N)[Si](C)(C)S
Barrier: 174 ± 9 kJ/mol

Reactant: C=C(F)C(=C)Br.C[Si](C)(S)CN
Product: C/C(F)=C(/Br)CC[Si](C)(S)CN
Barrier: 236 ± 9 kJ/mol

Reactant: C=C(F)C(=C)Br.C[Si](C)(S)CN
Product: C=C(Br)C(F)CS[Si](C)(C)CN
Barrier: 249 ± 4 kJ/mol

* * *

Reactant: C#CC(C)(O)CC=C
Product: C=CCC=C=C(C)O
Barrier: 154 ± 1 kJ/mol

Reactant: C#CC(C)(O)CC=C
Product: C#CC(C)=O.C=CC
Barrier: 189 ± 1 kJ/mol

Reactant: C#CC(C)(O)CC=C
Product: C#CC(=C)O.C=CC
Barrier: 252 ± 2 kJ/mol

Reactant: C#CC(C)(O)CC=C
Product: C=C=C.C=C=C(C)O
Barrier: 286 ± 1 kJ/mol

Reactant: C#CC(C)(O)CC=C
Product: C#C[C@@]1(C)C[C@H](C)O1
Barrier: 290 ± 1 kJ/mol

Reactant: C#CC(C)(O)CC=C
Product: C#C/C(C)=C/C=C.O
Barrier: 293 ± 1 kJ/mol

Reactant: C#CC(C)(O)CC=C
Product: C=CCC1(C)OC1=C
Barrier: 325 ± 1 kJ/mol

Reactant: C#CC(C)(O)CC=C
Product: C#CC1(C)CCCO1
Barrier: 326 ± 1 kJ/mol

* * *

Reactant: C[C@H]1[C@H](C)C[C@@H]1C
Product: C=CC(C)CCC
Barrier: 285 ± 8 kJ/mol

Reactant: C[C@H]1[C@H](C)C[C@@H]1C
Product: C/C=C/C.C=CC
Barrier: 286 ± 8 kJ/mol

Reactant: C[C@H]1[C@H](C)C[C@@H]1C
Product: C=CC(C)C(C)C
Barrier: 407 ± 1 kJ/mol

* * *

Reactant: C=NC1(Cl)C=NC(C)=C1
Product: C=NC1=CC(C)=NC1Cl
Barrier: 105 ± 3 kJ/mol

Reactant: C=NC1(Cl)C=NC(C)=C1
Product: C#[N+][c-]1cnc(C)c1.Cl
Barrier: 145 ± 3 kJ/mol

Reactant: C=NC1(Cl)C=NC(C)=C1
Product: C=NC1N=C(C)C=C1Cl
Barrier: 151 ± 3 kJ/mol

Reactant: C=NC1(Cl)C=NC(C)=C1
Product: C=NC1=CN=C(C)C1Cl
Barrier: 158 ± 9 kJ/mol

Reactant: C=NC1(Cl)C=NC(C)=C1
Product: CC1=N[C@@H]2N3C[C@H]1[C@]23Cl
Barrier: 190 ± 3 kJ/mol

Reactant: C=NC1(Cl)C=NC(C)=C1
Product: CC1=N[C@@H]2CN3[C@H]1[C@]23Cl
Barrier: 196 ± 3 kJ/mol

Reactant: C=NC1(Cl)C=NC(C)=C1
Product: C=NC1C(Cl)=CN=C1C
Barrier: 209 ± 3 kJ/mol

* * *

Reactant: NC1=C=CC(O)=N1
Product: N=C1C=CC(O)=N1
Barrier: 102 ± 2 kJ/mol

Reactant: NC1=C=CC(O)=N1
Product: NC1=C=CC(=O)N1
Barrier: 153 ± 2 kJ/mol

Reactant: NC1=C=CC(O)=N1
Product: [NH-]C1=C=CC(O)=[NH+]1
Barrier: 206 ± 2 kJ/mol

Reactant: NC1=C=CC(O)=N1
Product: NC1=NC(=O)C=C1
Barrier: 355 ± 2 kJ/mol

* * *

Reactant: CNC(Cl)N=O
Product: CN/C=[N+](/[O-])Cl
Barrier: 126 ± 2 kJ/mol

Reactant: CNC(Cl)N=O
Product: C/N=C/N=O.Cl
Barrier: 140 ± 2 kJ/mol

Reactant: CNC(Cl)N=O
Product: CN[C]N(O)Cl
Barrier: 276 ± 2 kJ/mol

Reactant: CNC(Cl)N=O
Product: CN/C(Cl)=N\O
Barrier: 288 ± 2 kJ/mol

* * *

Reactant: C[C@@H](N)C[C@H](C)NO
Product: CC(=N)CC(C)N.O
Barrier: 248 ± 2 kJ/mol

* * *

Reactant: C/C=C(\C#CN)OCC
Product: C=CC(=C=CN)OCC
Barrier: 175 ± 3 kJ/mol

Reactant: C/C=C(\C#CN)OCC
Product: C=C.CCC(=O)C#CN
Barrier: 199 ± 3 kJ/mol

Reactant: C/C=C(\C#CN)OCC
Product: CC=C=C=CN.CC=O
Barrier: 215 ± 3 kJ/mol

Reactant: C/C=C(\C#CN)OCC
Product: CCOC(=C=C=N)CC
Barrier: 257 ± 3 kJ/mol

Reactant: C/C=C(\C#CN)OCC
Product: C/C=C(/O)C#CN.C=C
Barrier: 296 ± 3 kJ/mol

Reactant: C/C=C(\C#CN)OCC
Product: C/C=C(\C=C=N)OCC
Barrier: 301 ± 3 kJ/mol